Isomers by computed energy, kJ/mol (electronic energies, gas phase; best shapes found; ±3 kJ/mol)

| isomer | energy |
|---|---|
| C[C@]1(N)[SiH2]/C(=C\F)[C@@]1(O)F | 0 |
| CC(N)([SiH3])C(O)=C=C(F)F | 100 |
| CC(N)([SiH3])C(F)=C=C(O)F | 110 |
| C[C@](N)([SiH3])[C@](O)(F)C#CF | 154 |

---

| isomer | energy |
|---|---|
| N#CC1=CC[BH-](C[SiH3])[NH2+]1 | 0 |
| N#CC12CC[B-]1(C[SiH3])[NH2+]2 | 36 |
| NC1=C=NB(C[SiH3])CC1 | 107 |

---

| isomer | energy |
|---|---|
| O=C=NP(C=O)CCCl | 0 |
| O=C=NC(=O)PCCCl | 16 |
| O=C=NC1OP1CCCl | 67 |
| O=C=N[C@H](O)P1C[C@@H]1Cl | 101 |
| O=C/N=C\O/P=C/CCl | 105 |
| N#COP(C=O)CCCl | 112 |
| O=C=NC(O)/P=C/CCl | 112 |

---

| isomer | energy |
|---|---|
| C=C(NC)[C@]1(C)CC[C@H](S)O1 | 0 |
| C=C(NC)C(C)(CC)OC=S | 47 |
| C=C(NC)C(C)(O)CCC=S | 50 |

---

| isomer | energy |
|---|---|
| COC1C=CC(=O)S1 | 0 |
| COC1C=CSC1=O | 27 |
| COC(=S)CC=C=O | 64 |
| CO/C(S)=C/C=C=O | 119 |
| COC(C=S)C=C=O | 143 |
| COC1C=C=C(O)S1 | 259 |

---

| isomer | energy |
|---|---|
| C=C1CC(C)C1=S | 0 |
| C=CC1(S)CC1=C | 94 |
| C=C1C[C@]12S[C@H]2C | 98 |
| CC1SCC2=C1C2 | 153 |
| C=C1C=C1C(C)S | 154 |
| C=C1C[C-]1/[S+]=C\C | 247 |

---

| isomer | energy |
|---|---|
| BC1=C([O-])C(C)C=[NH+]1 | 0 |
| BC1=NCC(C)C1=O | 5 |
| BC1=NCC(C)=C1O | 27 |
| B/C=N/CC(C)=C=O | 125 |

---

| isomer | energy |
|---|---|
| O=C=NC(=O)CCF | 0 |
| O=C=NCC(=O)CF | 46 |
| O=C=NC(C=O)CF | 61 |
| C=CO/C=N/C(=O)F | 88 |
| O=C=N[C@H]1OC[C@@H]1F | 126 |
| O=C/N=C\C(=O)CF | 142 |
| O=C=N[C@H]1O[C@@H]1CF | 143 |
| O=C=N[C]C(O)CF | 320 |

---

| isomer | energy |
|---|---|
| CC1CC2=NCNN=C2N1 | 0 |
| C=CNC1=NNCN=C1C | 55 |
| C=CNC1=C(C)N=CNN1 | 95 |
| CC1=NCN=N[C@]12N[C@H]2C | 117 |

---

| isomer | energy |
|---|---|
| CC1=CC(C)(N)C=CC1 | 0 |
| CC1=C[C@]2(C)N[C@@H]2CC1 | 46 |
| C[C@H]1CC=C[C@]2(C)N[C@H]12 | 64 |
| C=C1CC[C@H]2[C@@H]1[C@]2(C)N | 66 |
| C=CC/C(C)=C\C(C)=N | 70 |
| C=C(C)C/C=C\C(C)=N | 73 |
| CC1=[C-]C(C)([NH3+])C=CC1 | 298 |